Calculated reactions, lowest barriers found (gas phase, no zero-point energy; reactants and products apart; closed-shell steps only; from a machine-learned potential)

reaction, barrier, reaction energy (kcal/mol)
CC(C)=NSC(C)CN >> C/C=C\N.CC(C)N=S  57 ± 1  42 ± 1
CC(C)=NSC(C)CN >> CC(=S)CN.CC(C)=N  61 ± 1  15 ± 1
CC(C)=NSC(C)CN >> C=C(C)N=S.CCCN  78 ± 2  43 ± 2
C=C=C(Br)N=C=C(C)SN=C >> C=NSC(C)(C#N)CC#CBr  29 ± 1  -23 ± 1
C=C=C(Br)N=C=C(C)SN=C >> C#N.C=C=C(Br)/N=C\C(C)=S  36 ± 1  -7 ± 1
C=C=C(Br)N=C=C(C)SN=C >> C#N.C=C=C(Br)/N=C/C(C)=S  37 ± 1  -17 ± 1
C=C=C(Br)N=C=C(C)SN=C >> C=C=C(Br)/N=C1\CNSC1=C  73 ± 1  -21 ± 1
NOC1CCC(=O)[SiH2]C1=O >> N[SiH2]C(=O)CCC=O.[C-]#[O+]  39 ± 1  -55 ± 1
NOC1CCC(=O)[SiH2]C1=O >> NOC1=C(O)[SiH2]C(=O)CC1  50 ± 1  -1 ± 1
NOC1CCC(=O)[SiH2]C1=O >> CCC(ON)C(=O)[SiH]=C=O  80 ± 1  17 ± 1
CC1(C)CC1S.N=C/C(Cl)=C/O >> CC1(C)C[C@@H]1S[C@@H](O)[C@H](Cl)C=N  51 ± 1  -15 ± 1
CN/C=C(\CN)OC(O)F >> CN/C=C(/O)CN.O=CF  31 ± 1  9 ± 1
CN/C=C(\CN)OC(O)F >> C=C(/C=N/C)OC(O)F.N  34 ± 1  4 ± 1
CN/C=C(\CN)OC(O)F >> CN/C=C(\CN)OC=O.F  39 ± 1  0 ± 1
CN/C=C(\CN)OC(O)F >> CNC=C=CN.OC(O)F  80 ± 1  25 ± 1
C=CN(O)C1C=N1 >> O/N=C/CC1C=N1  32 ± 1  -15 ± 1
C=CN(O)C1C=N1 >> O/N=C\CC1C=N1  44 ± 1  -14 ± 1